C=C/C=C\C(=O)O with 7 partners: lowest calculated barriers found (gas phase, electronic energies; relative to separate molecules; ±0.6 kcal/mol)

barrier and reaction energy in kcal/mol
methylborane → C=CCC(BC)C(=O)O   0   -30
diazomethane → C=C[C@@H]1CN=N[C@@H]1C(=O)O   12   -29
formonitrile oxide → C=C[C@@H]1ON=C[C@@H]1C(=O)O   14   -38
cyclopentadiene → C=C[C@@H]1[C@H](C(=O)O)[C@@H]2C=C[C@H]1C2   16   -22
vinyl alcohol → O=C(O)[C@@H]1C=CCC[C@@H]1O   24   -42
phenol → O=C(O)/C=C\[C@@H]1C[C@H]2C=C[C@]1(O)C=C2   31   +4
dimethylamine → [CH2-]/C=C\C(C(=O)O)[NH+](C)C   33   +32